Computed reactions, easiest found (gas phase, electronic energies; relative to separate molecules; products apart, ions in contact; closed-shell steps only)

reaction, barrier, reaction energy (kcal/mol)
CN1SCC2CC=C21 -> C=CC1=CCSN1C | 29 ± 1 | -16 ± 1
CN1SCC2CC=C21 -> C/N=C1\CCC1C=S | 52 ± 2 | -11 ± 1
C/N=N\C(C=O)N=C=C=O -> C=NN1[C@H](O)[C@H]1N=C=C=O | 41 ± 1 | 6 ± 1
CC(O)=C=C(C)CCF -> CC(=O)/C=C(/C)CCF | 47 ± 1 | -25 ± 1
CC(O)=C=C(C)CCF -> C=CF.CC#CC(C)O | 62 ± 1 | 29 ± 1
CC(O)=C=C(C)CCF -> C=CC(C)=C=C(C)O.F | 65 ± 1 | 10 ± 1
CC(O)=C=C(C)CCF -> CC#CC(C)=O.CCF | 80 ± 1 | 12 ± 1
CC(O)=C=C(C)CCF -> C=C=C=C(C)CCF.O | 81 ± 1 | 23 ± 1
CC(O)=C=C(C)CCF -> C.CC(=C=C=O)CCF | 94 ± 1 | 13 ± 1
CC(O)=C=C(C)CCF -> CC(C)(O)C#CCCF | 95 ± 1 | 2 ± 1
O=C(O)ONC1=CCC1 -> N=C1CCC1OC(=O)O | 24 ± 1 | -43 ± 1
O=C(O)ONC1=CCC1 -> O=C=O.ONC1=CCC1 | 45 ± 1 | -3 ± 1
O=C(O)ONC1=CCC1 -> CCC=C=NOC(=O)O | 88 ± 1 | 0 ± 1
CCC1(C#N)CONCN1 -> CCC(C#N)(CO)NC=N | 60 ± 2 | -37 ± 1
CCC1(C#N)CONCN1 -> C=NC(C#N)(CC)CON | 61 ± 1 | 14 ± 1
CCC1(C#N)CONCN1 -> CCC(C#N)(C=O)NCN | 61 ± 2 | -29 ± 1
CCC1(C#N)CONCN1 -> CCC12CON(CN1)C2=N | 79 ± 1 | 12 ± 1
BrC1=NNCC1.O=N[C@H]1O[C@H]1Cl -> ON([C@H]1O[C@H]1Cl)[C@@]1(Br)CCN=N1 | 29 ± 1 | -27 ± 1
C=C(C)CC(=C)C1=NC1 -> C[C@]12CC[C@@]1(C1=NC1)C2 | 57 ± 2 | 10 ± 1
C=C(C)CC(=C)C1=NC1 -> C=C1CC(C)(C)C12C=N2 | 61 ± 1 | 7 ± 1
C=C(C)CC(=C)C1=NC1 -> C=C1CC(C)(C)N2C=C12 | 61 ± 1 | 33 ± 1
C=C(C)CC(=C)C1=NC1 -> CC12CCC(=C3CN31)C2 | 70 ± 1 | 40 ± 1
C1N[C@H]2O[C@@H]12.N=CC(=O)ON -> N=CC(=O)N1C[C@@H]2O[C@@H]21.NO | 32 ± 1 | -1 ± 1
C[C@H]1CC[C@H](Cl)C=C1Br -> CC1=C(Br)C=CCC1.Cl | 44 ± 1 | 16 ± 1
C=CC(=[OH+])[BH2-]Cl -> C=CC(=O)BCl.[H][H] | 17 ± 1 | 10 ± 1
C=CC(=[OH+])[BH2-]Cl -> C/C=C(/O)BCl | 24 ± 1 | -28 ± 1
CCC(C)(Br)PC -> CCC(C)=[PH](C)Br | 38 ± 1 | 12 ± 1
CCC(C)(Br)PC -> Br.CC/C(C)=P\C | 41 ± 1 | 20 ± 1
CCC(C)(Br)PC -> Br.C/C=C(\C)PC | 50 ± 1 | 20 ± 1
CCC(C)(Br)PC -> Br.C=C(CC)PC | 50 ± 1 | 22 ± 1
CCC(C)(Br)PC -> CCC(C)(C)PBr | 50 ± 1 | -13 ± 1
CCC(C)(Br)PC -> CP[C@H](C)[C@H](C)Br | 61 ± 1 | 1 ± 1
CCC(C)(Br)PC -> CCC(CBr)PC | 62 ± 1 | 3 ± 1
C/N=C1/CC1=S.CN1C=C1OP -> C=N[C@]1([C@@]2(OP)CN2C)CC1=S | 20 ± 1 | -74 ± 1
C/N=C1/CC1=S.CN1C=C1OP -> C/N=C1/CC1[S-].CN1C=C1[O+]=P | 23 ± 2 | 13 ± 2
C/N=C1/CC1=S.CN1C=C1OP -> CN1C=C1OPN(C)C1=C(S)C1 | 26 ± 1 | -35 ± 1